[1,5] hydrogen shift, calculated barrier (gas phase, electronic energies; closed-shell steps only; machine-learned potential)

(barrier; eV)
C[SiH2]/C(CO)=N/C(C)=S → C[SiH2]C(=C\O)/N=C(/C)S: 1.21 ± 0.03
C=NC1=C(C)CC(Cl)N(C)C1 → C=C1CC(Cl)N(C)C/C1=N/C: 1.65 ± 0.04
C#C/C(C)=C\N → C=C=C(C)C=N: 1.90 ± 0.02
C=N/C(N)=C(/C#N)CC(N)S → C=NC(=N)C(=C=N)CC(N)S: 2.20 ± 0.03
NOC(=O)C1=NC=NNC1 → NOC(=O)C1CN=NC=N1: 2.20 ± 0.04
C/N=C1\N=C(C)CC(C)S1 → C=NC1=N[C@H](C)C[C@@H](C)S1: 3.30 ± 0.03